Isomers, calculated energies in kcal/mol (gas phase, electronic energies; best shapes found; machine-learned potential)

| isomer | energy |
|---|---|
| C/C(=C\N=O)ON | 0.0 |
| CC1(ON)C=NO1 | 2.2 ± 0.5 |
| CC1=CN(NO)O1 | 20.6 ± 0.5 |

---

| isomer | energy |
|---|---|
| CCN(C)CC(N)=O | 0.0 |
| CCN(C)CC(=N)O | 12.2 ± 0.6 |
| C[C@@H]1O[C@@H](N)CN1C | 13.2 ± 0.6 |

---

| isomer | energy |
|---|---|
| CCC[C@@]1(C)O[C@]1(O)CCl | 0.0 |
| CCCC(C)(OCl)C(C)=O | 23.3 ± 0.7 |
| C=C(O)C(C)(CCC)OCl | 35.6 ± 0.7 |

---

| isomer | energy |
|---|---|
| N#CCC1OCCO1 | 0.0 |
| N#C/C=C/OCCO | 11.9 ± 0.6 |
| N=C=C[C@@H]1O[C@H]1CO | 41.5 ± 0.6 |

---

| isomer | energy |
|---|---|
| COC(C)C(=N)F | 0.0 |
| CO[C@@H]1C[C@@]1(N)F | 20.3 ± 0.5 |
| CO[C@@]1(N)C[C@@H]1F | 22.4 ± 0.5 |

---

| isomer | energy |
|---|---|
| S=C1SCCC1SBr | 0.0 |
| S=C1SCCC(Br)S1 | 2.4 ± 0.6 |
| S=C(S)SC/C=C/Br | 19.4 ± 0.6 |
| C=CC(Br)SC(=S)S | 21.4 ± 0.6 |
| BrC1CCS[C]SS1 | 32.7 ± 0.6 |

---

| isomer | energy |
|---|---|
| C=C(CC(=O)S)/C(C)=N/C | 0.0 |
| C=C(CC=O)/C(CS)=N/C | 13.5 ± 0.7 |
| C=NC(=C)C(=C)CC(O)S | 23.5 ± 0.7 |
| C=C1C[C@@H]2ON(C)[C@@]1(C)S2 | 34.6 ± 0.7 |
| C=C1CC(S)ON(C)C1=C | 46.5 ± 0.7 |
| C=C(CC=S)C(=C)N(C)O | 59.1 ± 0.7 |

---

| isomer | energy |
|---|---|
| Cc1cc(Cl)nc(C)c1C | 0.0 |
| Cc1ccnc(C)c1CCl | 2.9 ± 0.7 |
| C=C1C(C)=CC(Cl)N=C1C | 27.6 ± 0.7 |

---

| isomer | energy |
|---|---|
| C=C(COC(C)F)N(N)O | 0.0 |
| C[C@@H](F)OC[C@@]1(C)ON1N | 0.5 ± 0.7 |
| C/C(COC(C)F)=[N+](/[NH-])O | 11.2 ± 0.7 |

---

| isomer | energy |
|---|---|
| NP1CNC1=C=O | 0.0 |
| [NH2+]=PCNC#C[O-] | 28.1 ± 2.1 |
| N=PCNC#CO | 36.8 ± 0.5 |
| NP1CNC#CO1 | 38.0 ± 0.5 |